Calculated reaction path (electronic energies, gas phase; ±0.06 eV)

CCC(CC)N(C)N → C=NN.CCCCC

24
reactant, positions in Å
C -2.080 0.440 -1.297
C -1.333 0.648 0.014
C 0.019 -0.077 0.066
C 1.184 0.885 -0.150
C 1.091 1.655 -1.462
N 0.141 -0.777 1.354
C 1.442 -1.396 1.556
N -0.881 -1.779 1.378
H -2.323 -0.615 -1.424
H -3.012 1.004 -1.313
H -1.488 0.750 -2.157
H -1.944 0.274 0.831
H -1.174 1.714 0.195
H 0.051 -0.831 -0.743
H 1.212 1.583 0.691
H 2.127 0.340 -0.148
H 0.210 2.292 -1.500
H 1.049 0.974 -2.312
H 1.966 2.292 -1.588
H 1.717 -2.065 0.722
H 2.216 -0.642 1.669
H 1.406 -1.983 2.470
H -1.004 -2.058 2.342
H -0.560 -2.603 0.865

24
transition state, 2.87 eV above the reactant
C -2.008 0.400 -1.755
C -1.156 0.671 -0.516
C 0.250 0.210 -0.665
C 1.405 1.118 -0.432
C 1.597 2.127 -1.573
N -0.104 -1.251 2.588
C 1.040 -1.986 2.094
N -1.256 -1.832 2.193
H -2.011 -0.664 -1.991
H -3.040 0.715 -1.602
H -1.613 0.930 -2.621
H -1.614 0.165 0.343
H -1.166 1.740 -0.286
H 0.423 -0.810 -0.988
H 1.248 1.674 0.499
H 2.323 0.544 -0.306
H 0.693 2.718 -1.720
H 1.815 1.611 -2.508
H 2.418 2.811 -1.359
H 0.767 -2.914 1.580
H 1.603 -1.364 1.397
H 1.697 -2.226 2.930
H -2.047 -1.523 2.734
H -1.236 -2.831 2.021

24
product, 0.23 eV relative to the reactant
C -2.142 0.187 -1.403
C -0.975 0.850 -0.686
C 0.330 0.097 -0.905
C 1.529 0.722 -0.199
C 1.963 2.052 -0.802
N -0.367 -1.309 2.325
C 0.789 -1.836 2.207
N -1.403 -1.942 1.673
H -2.274 -0.835 -1.049
H -3.075 0.725 -1.237
H -1.966 0.150 -2.479
H -1.177 0.892 0.387
H -0.876 1.882 -1.030
H 0.536 0.029 -1.978
H 1.287 0.857 0.858
H 2.370 0.025 -0.238
H 1.171 2.797 -0.744
H 2.231 1.931 -1.852
H 2.832 2.454 -0.282
H 0.962 -2.765 1.663
H 0.191 -0.927 -0.548
H 1.625 -1.324 2.658
H -2.267 -1.741 2.150
H -1.269 -2.942 1.568

Changing bonds at start, saddle and product (Å; atoms numbered as listed): C3–N6 1.47, 3.58, 3.59; C7–H21 1.09, 1.09, 2.96; C3–H21 2.78, 2.92, 1.09